Lowest calculated barriers found (gas phase, electronic energies; products apart; from a machine-learned potential, ±0.6 kcal/mol)

From C=CC1=CCCC(C)S1
1. C=CC.C=CC(=S)C=C; ΔE = 44.6 kcal/mol   Ea = 54.9 kcal/mol  (retro-[4+2] cycloaddition)
2. C=CCCCC(=S)C=C; ΔE = 22.0 kcal/mol   Ea = 60.1 kcal/mol
3. C=C/C(S)=C/C/C=C/C; ΔE = 21.7 kcal/mol   Ea = 73.4 kcal/mol
4. C/C=C1\C=CCC(C)S1; ΔE = -0.7 kcal/mol   Ea = 78.7 kcal/mol  ([1,5] hydrogen shift)
5. C=CC(=S)CC/C=C\C; ΔE = 20.6 kcal/mol   Ea = 80.0 kcal/mol
6. C/C=C1/S[C@@H](C)[C@@H]2C[C@H]12; ΔE = 7.5 kcal/mol   Ea = 89.2 kcal/mol
7. C=C/C=C/CCC(C)=S; ΔE = 18.6 kcal/mol   Ea = 96.3 kcal/mol
8. C=C[C@@H]1S[C@@H]2CC[C@H]1C2; ΔE = -3.9 kcal/mol   Ea = 105.1 kcal/mol